Calculated reaction path (gas phase, electronic energies; ±0.6 kcal/mol)

CC1=C2NC2CCO1 → CC1=[C-][NH+]=CCCO1 (ring opening)

Reactant (Å):
C -0.443 -0.817 2.253
C 0.153 -0.394 0.961
C 0.557 0.824 0.590
N 0.083 2.151 0.377
C 0.615 1.318 -0.760
C -0.200 0.371 -1.607
C 0.390 -1.020 -1.322
O 0.296 -1.416 0.056
H -0.600 0.051 2.889
H 0.217 -1.512 2.775
H -1.392 -1.326 2.086
H -0.933 2.169 0.387
H 1.526 1.725 -1.177
H -1.249 0.401 -1.303
H -0.141 0.568 -2.677
H 1.444 -1.016 -1.608
H -0.120 -1.801 -1.882

Transition state (Å), 38.2 kcal/mol above it:
C -0.200 -1.036 2.365
C -0.077 -0.364 1.035
C -0.106 0.948 0.892
N 0.001 2.093 0.172
C 0.435 1.519 -1.027
C -0.249 0.384 -1.702
C 0.347 -0.960 -1.266
O -0.031 -1.335 0.035
H -0.316 -0.299 3.154
H 0.687 -1.637 2.566
H -1.062 -1.703 2.367
H -0.724 2.786 0.231
H 1.481 1.684 -1.269
H -1.321 0.389 -1.498
H -0.100 0.476 -2.780
H 1.438 -0.900 -1.337
H -0.002 -1.768 -1.905

Product (Å), at 17.8 kcal/mol:
C -0.026 -1.158 2.347
C -0.233 -0.232 1.198
C 0.045 1.082 1.233
N -0.210 1.818 0.057
C -0.089 1.590 -1.225
C 0.124 0.276 -1.883
C 0.258 -0.919 -0.956
O -0.728 -0.905 0.067
H 0.366 -0.613 3.200
H 0.665 -1.959 2.074
H -0.970 -1.629 2.624
H -0.442 2.778 0.271
H -0.183 2.463 -1.859
H -0.742 0.129 -2.535
H 0.993 0.330 -2.546
H 1.250 -0.940 -0.502
H 0.124 -1.835 -1.531

Bond lengths, start to saddle to product (Å; atoms in order): C3-C5 1.44, 2.07, 2.51